Substituent effects on [R]CCBr with hydroxyborane, computed (electronic energies, gas phase; relative to separate molecules; lowest routes found; ±0.5 kcal/mol)

R = cyanomethyl: BO.N#CCCCBr → N#CCCC(Br)BO.[H][H]

barrier, kcal/mol
BO.O=CCCBr → O=CCC(Br)BO.[H][H]: 44.7
BO.COCCBr → COCC(Br)BO.[H][H]: 41.8
BO.CCCBr → CCC(Br)BO.[H][H]: 43.9
BO.N#CCCCBr → N#CCCC(Br)BO.[H][H]: 44.1
BO.CN(C)CCBr → CN(C)CC(Br)BO.[H][H]: 44.6
BO.CCBr → CC(Br)BO.[H][H]: 45.1